Computed reactions and their energies (gas phase, electronic energies; relative to separate molecules; products apart, ions in contact; closed-shell steps only; from a machine-learned potential, ±0.7 kcal/mol)

Reactant: [NH3+]CCc1ccccc1
Product: C1=CCC2(C=C1)CC[NH2+]2
Reaction energy: +34 kcal/mol

Reactant: [NH3+]CCc1ccccc1
Product: NCCC1=CCC=C[CH+]1
Reaction energy: +40 kcal/mol

Reactant: [NH3+]CCc1ccccc1
Product: C1=CC2CC(=C1)CC[NH2+]2
Reaction energy: +40 kcal/mol

Reactant: [NH3+]CCc1ccccc1
Product: C=[NH2+].Cc1ccccc1
Reaction energy: +20 kcal/mol

Reactant: [NH3+]CCc1ccccc1
Product: C=C[NH3+].c1ccccc1
Reaction energy: +21 kcal/mol


Reactant: CCC(C)(NN)OCCN
Product: CC/C(C)=[NH+]/[NH-].NCCO
Reaction energy: +27 kcal/mol

Reactant: CCC(C)(NN)OCCN
Product: C.CC/C(=N/N)OCCN
Reaction energy: +7 kcal/mol

Reactant: CCC(C)(NN)OCCN
Product: C/C(=N\N)OCCN.CC
Reaction energy: +6 kcal/mol

Reactant: CCC(C)(NN)OCCN
Product: C/C(=N/N)OCCN.CC
Reaction energy: +7 kcal/mol


Reactant: C/C(F)=C/O.NC(N)=CC=O
Product: C[C@@]1(F)OC=CC(N)(N)[C@@H]1O
Reaction energy: -20 kcal/mol

Reactant: C/C(F)=C/O.NC(N)=CC=O
Product: C=C(F)[C@@H](O)[C@@H](O)C=C(N)N
Reaction energy: +1 kcal/mol

Reactant: C/C(F)=C/O.NC(N)=CC=O
Product: C[C@@](F)(CO)[C@H](C=O)C(=N)N
Reaction energy: -18 kcal/mol

Reactant: C/C(F)=C/O.NC(N)=CC=O
Product: NC(N)(/C=C\O)C/C(F)=C/O
Reaction energy: +2 kcal/mol

Reactant: C/C(F)=C/O.NC(N)=CC=O
Product: C=C(F)C(O)OCC=C(N)N
Reaction energy: +6 kcal/mol

Reactant: C/C(F)=C/O.NC(N)=CC=O
Product: CC(F)(CO)C(=O)C=C(N)N
Reaction energy: -30 kcal/mol


Reactant: CN=C=CCCl.CSC(C)OO
Product: C/N=C(/CCCl)OOC(C)SC
Reaction energy: -29 kcal/mol

Reactant: CN=C=CCCl.CSC(C)OO
Product: C/N=C\[C@@H](CCl)OO[C@H](C)SC
Reaction energy: -19 kcal/mol


Reactant: CN=C=C=C1C(Br)=NC1C
Product: C/C=N/C(Br)=C=C=C=NC
Reaction energy: +2 kcal/mol

Reactant: CN=C=C=C1C(Br)=NC1C
Product: C=C/N=C(/Br)C#C/C=N\C
Reaction energy: -7 kcal/mol

Reactant: CN=C=C=C1C(Br)=NC1C
Product: C=[N+]=C=CC1=C(Br)[N-]C1C
Reaction energy: +7 kcal/mol

Reactant: CN=C=C=C1C(Br)=NC1C
Product: CN=C=CC1=C(Br)N=C1C
Reaction energy: +13 kcal/mol


Reactant: CN1CSC1C/N=C\N
Product: C=[N+](C)C([S-])C/N=C\N
Reaction energy: +12 kcal/mol


Reactant: CCC(Br)CC(C)C
Product: Br.CC/C=C/C(C)C
Reaction energy: +22 kcal/mol

Reactant: CCC(Br)CC(C)C
Product: Br.CC/C=C\C(C)C
Reaction energy: +24 kcal/mol

Reactant: CCC(Br)CC(C)C
Product: Br.C/C=C\CC(C)C
Reaction energy: +23 kcal/mol


Reactant: CSCC1=CCC(C)C=C1O
Product: C=C1CCC(C)C=C1O.C=S
Reaction energy: +27 kcal/mol

Reactant: CSCC1=CCC(C)C=C1O
Product: CSCC1=C(O)C=CCC1C
Reaction energy: -1 kcal/mol

Reactant: CSCC1=CCC(C)C=C1O
Product: C[C@@H]1CC(O)=C2CSC[C@H]2C1
Reaction energy: -15 kcal/mol


Reactant: C=C1SCOCC1(C)N
Product: C[C@@]12COCS[C@]1(C)N2
Reaction energy: +13 kcal/mol

Reactant: C=C1SCOCC1(C)N
Product: C[C@@]1(N)COC[C@]12CS2
Reaction energy: +1 kcal/mol

Reactant: C=C1SCOCC1(C)N
Product: C=CSCOCC(=C)N
Reaction energy: +20 kcal/mol

Reactant: C=C1SCOCC1(C)N
Product: C=C(SCOC)C(C)=N
Reaction energy: +16 kcal/mol


Reactant: C[C@@H](N=O)[C@@H](O)Cl
Product: C/C=N/O.O=CCl
Reaction energy: -4 kcal/mol

Reactant: C[C@@H](N=O)[C@@H](O)Cl
Product: CC(C=O)N=O.Cl
Reaction energy: +13 kcal/mol

Reactant: C[C@@H](N=O)[C@@H](O)Cl
Product: C/C(=C\O)N=O.Cl
Reaction energy: +10 kcal/mol


Reactant: C[C@@H]1N[C@@H]1N(F)F
Product: CC(F)N/C=N/F
Reaction energy: -64 kcal/mol

Reactant: C[C@@H]1N[C@@H]1N(F)F
Product: CC1N/C1=N\F.F
Reaction energy: -25 kcal/mol

Reactant: C[C@@H]1N[C@@H]1N(F)F
Product: CC1N/C1=N/F.F
Reaction energy: -24 kcal/mol

Reactant: C[C@@H]1N[C@@H]1N(F)F
Product: C/C=N/CN(F)F
Reaction energy: -11 kcal/mol


Reactant: NNCSSC1=CCO1
Product: C=NN.S=[SH]C1=CCO1
Reaction energy: +44 kcal/mol

Reactant: NNCSSC1=CCO1
Product: C=NN.SSC1=CCO1
Reaction energy: +18 kcal/mol

Reactant: NNCSSC1=CCO1
Product: NNCS.S=C1C=CO1
Reaction energy: +22 kcal/mol

Reactant: NNCSSC1=CCO1
Product: C#CSSCNN.C=O
Reaction energy: +23 kcal/mol